Computed reactions and barriers (electronic energies, gas phase; reactants and products apart; closed-shell steps only)

reactant: ClC(/N=C1/C[NH:2]1)=[O:1]
product: Cl/C(=N/C1=[N:2]C1)[OH:1]
bonds: broken N2–H3; formed O1–H3
barrier: 18.8 ± 0.5 kcal/mol
reaction energy: 7.1 ± 0.5 kcal/mol

reactant: ClC(/N=C1/[CH2:2][NH:3]1)=[O:1]
product: ClC1=NC(=[CH2:2])[NH:3][O:1]1
bonds: broken C2–N3; formed O1–N3
barrier: 39.6 ± 2.1 kcal/mol
reaction energy: 15.1 ± 0.5 kcal/mol

reactant: O=C(Cl)/[N:1]=C1/[CH2:2][NH:3]1
product: O=C(Cl)[N:1]1C(=[NH:3])[CH2:2]1
bonds: broken C2–N3; formed N1–C2
barrier: 41.6 ± 2.1 kcal/mol
reaction energy: -1.5 ± 0.5 kcal/mol

reactant: C/[CH:1]=C/C(N)=[CH:2]/N
product: C[C@@H:1]1C=C(N)[C@H:2]1N
bonds: formed C1–C2
barrier: 40.2 ± 0.5 kcal/mol
reaction energy: 10.7 ± 0.5 kcal/mol

reactant: C/[CH:1]=C/C(=C/N)[NH2:2]
product: C[CH2:1]/C=C(/C=[NH2+])[NH-:2]
bonds: broken N2–H3; formed C1–H3
barrier: 61.0 ± 0.5 kcal/mol
reaction energy: 29.2 ± 2.1 kcal/mol

reactant: C/C=C/C(=C/[NH2:2])[NH2:1]
product: C/C=C/C(C=[NH:2])=[NH:1].[H:3][H:4]
bonds: broken N1–H3, N2–H4; formed H3–H4
barrier: 74.1 ± 0.5 kcal/mol
reaction energy: 32.8 ± 0.5 kcal/mol

reactant: NC(/C=C/[CH3:1])=[CH:2]\N
product: N/C(=C/C=[CH2:1])[CH2:2]N
bonds: broken C1–H3; formed C2–H3
barrier: 74.3 ± 0.5 kcal/mol
reaction energy: 4.1 ± 0.5 kcal/mol

reactant: C/[CH:1]=C/C(N)=C/[NH2:2]
product: C[CH2:1]/C=C(\N)C=[NH:2]
bonds: broken N2–H3; formed C1–H3
barrier: 84.5 ± 0.5 kcal/mol
reaction energy: -0.1 ± 0.5 kcal/mol

reactant: CO/[C:3](F)=[N:4]\O.CON[CH2:2]N=[CH2:1]
product: CON/[CH:2]=N/[CH2:1][C:3](F)(OC)[NH:4]O
bonds: broken C2–H5; formed C1–C3, H5–N4
barrier: 45.1 ± 2.2 kcal/mol
reaction energy: -30.5 ± 0.8 kcal/mol

reactant: C(=N[CH:2]1COS[O:3]1)=[NH:1]
product: C(/N=[CH:2]/COS[OH:3])#[N:1]
bonds: broken N1–H4, C2–O3; formed O3–H4
barrier: 49.5 ± 0.6 kcal/mol
reaction energy: -0.2 ± 0.6 kcal/mol

reactant: C(=N[CH:2]1COS[O:3]1)=[NH:1]
product: C(/N=[CH:2]\COS[OH:3])#[N:1]
bonds: broken N1–H4, C2–O3; formed O3–H4
barrier: 50.1 ± 0.6 kcal/mol
reaction energy: -0.3 ± 0.6 kcal/mol

reactant: C(=[NH:1])=[N:2][CH:3]1OSO[CH2:4]1
product: C([NH2:1])#[N:2].O1SO[CH:4]=[CH:3]1
bonds: broken N2–C3, C4–H5; formed N1–H5
barrier: 53.5 ± 0.6 kcal/mol
reaction energy: 24.2 ± 0.6 kcal/mol

reactant: N=C=N[CH:1]1CO[S:2][O:3]1
product: N=C=N[C:1](CO[SH:2])=[O:3]
bonds: broken C1–H4, S2–O3; formed S2–H4
barrier: 62.1 ± 2.1 kcal/mol
reaction energy: -14.4 ± 0.6 kcal/mol

reactant: C(=[NH:1])=[N:2]C1COSO1
product: C(#[N:1])[NH:2]C1COSO1
bonds: broken N1–H3; formed N2–H3
barrier: 79.8 ± 0.6 kcal/mol
reaction energy: -3.1 ± 0.6 kcal/mol

reactant: C(=N[CH:2]1OSO[CH2:3]1)=[NH:1]
product: C(/N=[CH:2]/OSO[CH3:3])#[N:1]
bonds: broken N1–H4, C2–C3; formed C3–H4
barrier: 84.0 ± 0.7 kcal/mol
reaction energy: 1.2 ± 0.6 kcal/mol